Addition: 6 computed examples (gas phase, no zero-point energy; relative to separate molecules; machine-learned potential, ±3 kJ/mol)

(barrier, reaction energy; kJ/mol)
- C=C(F)OC.O=C(F)C#CO → COC(C)(F)C(=C=O)C(=O)F: 9, -268
- COC1=C(C)C1.OC1=NN=CC1 → CO[C@@]1(n2ccc(O)n2)C[C@H]1C: 85, -266
- B1C=N1.C/N=N\CN → C=NN(CN)C1BN1: 102, -132
- C=C(OC)SC.CN/N=C\C#N → C/N=N\[C@@H](C#N)[C@@](C)(OC)SC: 152, -44
- C[SiH2]C1=CN1.OC=C=C=CF → C[Si@@H](C1=CN1)[C@H](O)C#CCF: 162, -160
- C=C(N)C(N)=O.S=CCC1CO1 → C=C(NSCCC1CO1)C(N)=O: 221, -60